Lowest calculated barriers found (gas phase, electronic energies; products apart; closed-shell steps only)

reaction, reaction energy, barrier (kcal/mol)
C1C[C@@H]2C[C@H](C1)[C@H]([C@@H]1CO1)C2 -> OC/C=C1\C[C@@H]2CCC[C@H]1C2 | -13.1 ± 0.4 | 60.7 ± 0.4
C1C[C@@H]2C[C@H](C1)[C@H]([C@@H]1CO1)C2 -> CC(=O)[C@@H]1C[C@@H]2CCC[C@H]1C2 | -29.7 ± 0.4 | 62.0 ± 2.0
N=C(S)/C=N\C#CF -> FC1=C=NC=C(S)N1 | -14.4 ± 0.6 | 35.1 ± 0.6
N=C(S)/C=N\C#CF -> N#C/C=N\C#CF.S | 8.6 ± 0.6 | 59.9 ± 0.6
COCOB(O)O -> COC=O.OBO | 33.8 ± 0.5 | 68.1 ± 0.5
COCOB(O)O -> O.OB1COCO1 | 36.7 ± 0.5 | 78.9 ± 0.5
COCOB(O)O -> C=O.COB(O)O | 15.5 ± 0.5 | 87.1 ± 0.5
COCOB(O)O -> OCOCB(O)O | 26.6 ± 0.5 | 87.4 ± 0.5
COCOB(O)O -> C.O=COB(O)O | -14.0 ± 0.5 | 87.7 ± 2.1